Calculated reactions, lowest barriers found (electronic energies, gas phase; products apart; from a machine-learned potential, ±0.5 kcal/mol)

From C[C@@]1(CO)N[C@@H]1Br

| product | barrier (kcal/mol) | reaction energy (kcal/mol) | kind |
|---|---|---|---|
| CC(Br)(C=N)CO | 40.7 | -18.6 |  |
| C/C(CO)=[NH+]/[CH-]Br | 44.1 | +27.0 | ring opening |
| Br.CC1(CO)C=N1 | 44.3 | +27.1 | loss of hydrogen bromide |
| C/C(CO)=N\CBr | 71.9 | -12.9 |  |
| C[C@@H]1N[C@]1(Br)CO | 93.3 | -0.6 |  |